Computed reactions and their energies (gas phase, electronic energies; reactants and products apart; closed-shell steps only; from a machine-learned potential, ±0.02 eV)

Reactant: O=C1CC=C1CS
Product: C=CC(=C=O)CS
Reaction energy: 0.01 eV

Reactant: O=C1CC=C1CS
Product: OC12CC=C1CS2
Reaction energy: 1.36 eV

Reactant: O=C1CC=C1CS
Product: C=C1C(=O)CC1S
Reaction energy: 0.01 eV

Reactant: O=C1CC=C1CS
Product: O=C1CCC12CS2
Reaction energy: -0.15 eV

Reactant: O=C1CC=C1CS
Product: O[C@]12C[C@H]1/C2=C/S
Reaction energy: 1.82 eV

Reactant: O=C1CC=C1CS
Product: C=C1C=CC1=O.S
Reaction energy: 0.95 eV

Reactant: O=C1CC=C1CS
Product: OC1=CC=C1CS
Reaction energy: 2.04 eV

---

Reactant: O=C1[SiH2]N[C@H](Cl)[C@@]1(O)F
Product: Cl.O=C1[SiH2]N=CC1(O)F
Reaction energy: 0.98 eV

Reactant: O=C1[SiH2]N[C@H](Cl)[C@@]1(O)F
Product: N=CC(O)(Cl)C(=O)[SiH2]F
Reaction energy: -0.79 eV

Reactant: O=C1[SiH2]N[C@H](Cl)[C@@]1(O)F
Product: O=C1[SiH2]N[C@@H](F)[C@]1(O)Cl
Reaction energy: -0.04 eV

Reactant: O=C1[SiH2]N[C@H](Cl)[C@@]1(O)F
Product: F.O=C1[SiH2]NC(Cl)C1=O
Reaction energy: 0.65 eV

Reactant: O=C1[SiH2]N[C@H](Cl)[C@@]1(O)F
Product: O=C[C@@]1(F)O[SiH2]N[C@@H]1Cl
Reaction energy: -1.02 eV

Reactant: O=C1[SiH2]N[C@H](Cl)[C@@]1(O)F
Product: OC1(F)C(Cl)[NH+]2[SiH-]C21O
Reaction energy: 2.34 eV

---

Reactant: C[C@H]1[C@@H](C)C[C@@H]1Br
Product: Br.CC1=CCC1C
Reaction energy: 1.03 eV

Reactant: C[C@H]1[C@@H](C)C[C@@H]1Br
Product: Br.C[C@H]1C=C[C@H]1C
Reaction energy: 1.20 eV

Reactant: C[C@H]1[C@@H](C)C[C@@H]1Br
Product: C=CCC(Br)CC
Reaction energy: -0.05 eV

Reactant: C[C@H]1[C@@H](C)C[C@@H]1Br
Product: C=CC(Br)CCC
Reaction energy: -0.03 eV

Reactant: C[C@H]1[C@@H](C)C[C@@H]1Br
Product: C=CC(C)CCBr
Reaction energy: -0.03 eV

---

Reactant: FC1(F)C2NCCN21
Product: FC1=NCCNC1F
Reaction energy: -0.93 eV

Reactant: FC1(F)C2NCCN21
Product: FC1(F)CNCC=N1
Reaction energy: -1.10 eV

Reactant: FC1(F)C2NCCN21
Product: FC(F)=[N+]1[CH-]NCC1
Reaction energy: 1.10 eV

Reactant: FC1(F)C2NCCN21
Product: FC1(F)C=NCCN1
Reaction energy: -1.12 eV

Reactant: FC1(F)C2NCCN21
Product: FC1(F)C2[NH2+]C[CH-]N21
Reaction energy: 3.53 eV

Reactant: FC1(F)C2NCCN21
Product: CC=N.FC1(F)C=N1
Reaction energy: 1.36 eV

---

Reactant: C=CC(N)OCl.S=C1CC2SN12
Product: N[C@H](OCl)[C@@H]1CS[C@@H]2CC(=N2)S1
Reaction energy: -1.37 eV

Reactant: C=CC(N)OCl.S=C1CC2SN12
Product: N/C(=C\C[C@]1(S)C[C@@H]2SN21)OCl
Reaction energy: -1.04 eV

---

Reactant: CCC(CC)C(=C=N)N=C=O
Product: CCC(CC)C1=NC(=O)C1=N
Reaction energy: 0.13 eV

Reactant: CCC(CC)C(=C=N)N=C=O
Product: CCC(CC)/C(C#N)=N/C=O
Reaction energy: -0.38 eV

Reactant: CCC(CC)C(=C=N)N=C=O
Product: CCC(CC)C1(C#N)NC1=O
Reaction energy: 0.35 eV

Reactant: CCC(CC)C(=C=N)N=C=O
Product: C/C=C\CC.N=C=C=NC=O
Reaction energy: 2.76 eV

Reactant: CCC(CC)C(=C=N)N=C=O
Product: CCC1CCC(=O)NC1=C=N
Reaction energy: -0.58 eV

---

Reactant: CC[C@]1(C)C=C(C[C@H](C)O)O1
Product: CC/C(C)=C\C(=O)CC(C)O
Reaction energy: -1.00 eV

Reactant: CC[C@]1(C)C=C(C[C@H](C)O)O1
Product: C=C1CC(C)(CC)O1.C=CO
Reaction energy: 0.89 eV

Reactant: CC[C@]1(C)C=C(C[C@H](C)O)O1
Product: C=C.CC1=C[C@@H](C[C@H](C)O)O1
Reaction energy: 1.31 eV

Reactant: CC[C@]1(C)C=C(C[C@H](C)O)O1
Product: CC=O.CCC1(C)C=C(C)O1
Reaction energy: 0.67 eV

Reactant: CC[C@]1(C)C=C(C[C@H](C)O)O1
Product: C.CCC1(C)C=C(CC=O)O1
Reaction energy: 0.67 eV

---

Reactant: C/C=C\C(O)(PC)SC
Product: C=S.CC/C=C(\O)PC
Reaction energy: 1.00 eV

Reactant: C/C=C\C(O)(PC)SC
Product: C=P.CC/C=C(/O)SC
Reaction energy: 1.10 eV

Reactant: C/C=C\C(O)(PC)SC
Product: C/C=C\C(=O)PC.CS
Reaction energy: 0.37 eV

Reactant: C/C=C\C(O)(PC)SC
Product: C=C/C=C(/O)SC.CP
Reaction energy: 0.88 eV

Reactant: C/C=C\C(O)(PC)SC
Product: C/C=C\C(=P/C)SC.O
Reaction energy: 0.28 eV